Isomers by computed energy, kJ/mol (electronic energies, gas phase; best shapes found; machine-learned potential)

| isomer | energy |
|---|---|
| CC#C[C@@]1(N)OCC[C@@H]1O | 0 |
| CC=C=C(N)C(O)CC=O | 12 ± 3 |
| CC#CC(=N)C(O)CCO | 18 ± 3 |
| CC#C/C(N)=C(\O)CCO | 25 ± 3 |
| CC1=C=C(N)C(O)CCO1 | 35 ± 3 |
| CC=C=C(N)OCCC=O | 48 ± 3 |
| CC#CC(N)OCCC=O | 56 ± 3 |

| isomer | energy |
|---|---|
| CC1SP(Cl)C1(C)C | 0 |
| C[C@@H]1SP(C)[C@@]1(C)Cl | 68 ± 2 |
| CPC(C)(Cl)C(C)=S | 154 ± 2 |
| C=P[C@@](C)(Cl)[C@H](C)S | 190 ± 2 |

| isomer | energy |
|---|---|
| C=C[C@]1(C)C=C[C@@H]1C | 0 |
| C=C1[C@@H]2C[C@H](C)[C@]12C | 46 ± 1 |
| C=CCC1C(C)=C1C | 78 ± 1 |

| isomer | energy |
|---|---|
| CCC1C=CCC=C1Cl | 0 |
| CCC1=C(Cl)[C@@H]2C[C@@H]2C1 | 44 ± 3 |
| CC[C@@H]1[C@@H]2CC=C[C@]12Cl | 57 ± 3 |
| CC[C@@H]1[C@@H]2C=CC[C@]12Cl | 58 ± 3 |

| isomer | energy |
|---|---|
| CNC1C=CC(=N)N1C | 0 |
| CN/C=C/C=C1/NN1C | 257 ± 3 |
| CN[C@@H]1C=C[C@@]12NN2C | 287 ± 3 |

| isomer | energy |
|---|---|
| C[C@@H]1C(=S)SC[C@H]1F | 0 |
| CSC(=S)/C(C)=C/F | 76 ± 2 |
| CSC1=C(C)C(F)S1 | 117 ± 2 |
| CS[C@@]12S[C@]1(C)[C@@H]2F | 213 ± 2 |
| [CH2-][S+]1S/C1=C(\C)CF | 234 ± 2 |
| C=[S+][C-](S)/C(C)=C/F | 246 ± 2 |